[R]CC(=O)O with hydroxylamine (addition): calculated barriers for 8 substituents R (gas phase, no zero-point energy; relative to separate molecules; closed-shell steps only; lowest routes found; ±3 kJ/mol)

R = oxiranyl: NO.O=C(O)CC1CO1 → NOC(O)(O)CC1CO1

| R | barrier (kJ/mol) | reaction energy (kJ/mol) |
|---|---|---|
| difluoromethyl | 165 | -10 |
| formyl | 154 | -17 |
| oxiranyl | 157 | -20 |
| carboxymethyl | 161 | -14 |
| tert-butyl | 159 | +1 |
| cyclobutyl | 178 | -2 |
| H | 156 | -10 |
| chloro | 151 | -25 |